Easiest reactions found, calculated (electronic energies, gas phase; products apart; closed-shell steps only)

Start: C=C(/C=N/C)C(=N)C#CO

| product | barrier (kcal/mol) | reaction energy (kcal/mol) | kind |
|---|---|---|---|
| C=C(/C=N/C)C(=N)C=C=O | 8.1 ± 0.7 | -32.0 ± 0.7 | [1,3] hydrogen shift |
| C=C(/C=N/C)C(N)=C=C=O | 59.8 ± 0.7 | -25.3 ± 0.7 | [1,5] hydrogen shift |
| C#CO.C=C(C#N)/C=N/C | 89.9 ± 0.7 | +12.5 ± 0.7 |  |

Start: CCC(CCN)C(C)C

| product | barrier (kcal/mol) | reaction energy (kcal/mol) | kind |
|---|---|---|---|
| C=CC(CC)C(C)C.N | 73.1 ± 0.6 | +12.2 ± 0.6 | loss of ammonia |
| C=C(C)C(CC)CC.N | 113.2 ± 2.1 | +10.1 ± 0.6 | loss of ammonia |

Start: N=C1OOS1

| product | barrier (kcal/mol) | reaction energy (kcal/mol) | kind |
|---|---|---|---|
| O=C1NS1=O | 14.8 ± 2.0 | -54.6 ± 0.3 | [2,3] sigmatropic shift |